Ring closure (ring of 4), calculated (gas phase, no zero-point energy; closed-shell steps only; machine-learned potential)

(reaction energy, barrier; kcal/mol)
C/C=C(C=O)\N=C\C → C/C=N/C1=COC1C: 25.9 ± 0.6, 53.0 ± 0.6
CSC(N=O)C(C)=C=O → CSC1C(C)=C([O-])[N+]1=O: 5.8 ± 0.7, 11.9 ± 0.6
C=C(C)C(=C)C(=C)C → C=C(C)C1=C(C)CC1: 2.9 ± 0.3, 40.5 ± 0.3
C/C=C\C(=C\C)NC → CNC1=C[C@H](C)[C@@H]1C: 3.9 ± 0.6, 42.3 ± 0.6
C=C/C(=C/Cl)CC(N)OC → CO[C@H](N)CC1=CC[C@@H]1Cl: 6.3 ± 0.7, 39.1 ± 0.7
O=C=N/C(SC#CCl)=C(/Cl)Br → O=C1N=C(SC#CCl)C1(Cl)Br: 14.6 ± 0.8, 41.1 ± 0.8
CCN/C(C(=N)N)=C(\C)F → CCNC1=C(N)NC1(C)F: 19.2 ± 0.7, 50.2 ± 0.7
C=C(N=C=O)/C(S)=C/[SiH3] → O=C=NC1=C(S)C([SiH3])C1: 5.3 ± 0.6, 39.9 ± 0.7
C=CC(=C=O)C=N → N=CC1=CCC1=O: 2.7 ± 0.5, 31.1 ± 0.5
C=C/C=C/C(C)O → C[C@H](O)[C@@H]1C=CC1: 11.0 ± 0.3, 47.4 ± 0.3
C/C(=N\c1c[nH]cc1C)ON → C[C@]1(ON)N=C2[CH-][NH+]=C[C@@]21C: 71.7 ± 0.8, 73.4 ± 0.8
N[C@H]1C=CC2=CC[C@H]2O1 → N[C@@H]1O[C@@H]2C[C@H]3C2=C[C@H]31: 59.4 ± 0.7, 76.3 ± 0.7